Computed reactions, easiest found (gas phase, no zero-point energy; relative to separate molecules; products apart, ions in contact; closed-shell steps only)

Start: CC(=O)/[O+]=C(C)/C=C/C(C)C
→ C=C(/C=C/C(C)C)OC(C)=[OH+]: barrier 25.2 ± 0.5 kcal/mol   ΔE 11.1 ± 0.5 kcal/mol


Start: CC#CC(C)(N)[O-]
→ C/[C-]=C(\N)C(C)=O: barrier 31.2 ± 0.5 kcal/mol   ΔE -6.5 ± 0.5 kcal/mol
→ [CH2-]C#CC(C)(N)O: barrier 32.2 ± 0.5 kcal/mol   ΔE 6.0 ± 0.5 kcal/mol
→ C.CC#CC(=N)[O-]: barrier 35.7 ± 0.5 kcal/mol   ΔE -18.4 ± 0.5 kcal/mol
→ [CH2-]C(N)(O)C#CC: barrier 42.1 ± 0.5 kcal/mol   ΔE 28.4 ± 0.5 kcal/mol
→ CC1=[C-]C(C)(N)O1: barrier 42.4 ± 0.5 kcal/mol   ΔE 19.3 ± 0.5 kcal/mol
→ C/C=[C-]/C1(N)CO1: barrier 75.5 ± 0.5 kcal/mol   ΔE 28.9 ± 0.5 kcal/mol


Start: C#CC1(C)CN1.N#CCC(=O)O
→ CC1(/C=C/OC(=O)CC#N)CN1: barrier 34.8 ± 0.8 kcal/mol   ΔE -26.7 ± 0.8 kcal/mol
→ C=C(N=C=CC(=O)O)C1(C)CN1: barrier 36.3 ± 0.9 kcal/mol   ΔE -16.7 ± 0.8 kcal/mol
→ C=C(O/C(O)=C\C#N)C1(C)CN1: barrier 36.7 ± 0.8 kcal/mol   ΔE -15.8 ± 0.8 kcal/mol
→ CC1(/C=C/N=C=CC(=O)O)CN1: barrier 40.7 ± 0.9 kcal/mol   ΔE -16.2 ± 0.8 kcal/mol


Start: CC(S)C1(C)CC1
→ CC[C@]1(C)S[C@H]1C: barrier 55.6 ± 0.5 kcal/mol   ΔE -11.7 ± 0.5 kcal/mol
→ C=CC1(C)CC1.S: barrier 63.6 ± 0.5 kcal/mol   ΔE 21.5 ± 0.5 kcal/mol
→ C[C@H]1CC[C@]1(C)S: barrier 69.8 ± 2.1 kcal/mol   ΔE -3.5 ± 0.5 kcal/mol
→ C.CC1(C=S)CC1: barrier 87.3 ± 2.1 kcal/mol   ΔE 16.6 ± 0.5 kcal/mol